Loss of hydrogen fluoride: 6 computed examples (gas phase, no zero-point energy; relative to separate molecules; closed-shell steps only; machine-learned potential, ±0.6 kcal/mol)

(barrier; kcal/mol)
O=C(Br)C(O)F.POCCCS>>F.O=CC(=O)Br.POCCCS  30.1
C=C=C(O)C(C)(F)CC>>C=C=C(O)/C(C)=C\C.F  61.3
C=C(CN)C(F)CC>>C=C(/C=C\C)CN.F  62.2
C=C(F)NC1CCP1C>>C=C=NC1CCP1C.F  56.5
CN1C[C@](F)(C#N)[C@@]12C[C@H]2F>>CN1CC(F)(C#N)C12C=C2.F  75.1
NC(F)=C=C=CCF>>C=C=C=C=C(N)F.F  73.0